Calculated relative energies of isomers, kcal/mol (gas phase, no zero-point energy; best shapes found)

CC1(C)CC=NC1(C)O < CC1(C)CCNCC1=O < CC1(C)C=CNC1(C)O < C=C1OC(N)CC1(C)C < CC1(C)C=CNCC1O < CC(=O)C(C)(C)CC=N < C=C(O)C(C)(C)CC=N
0.0, 0.9 ± 0.6, 3.9 ± 0.6, 5.1 ± 0.6, 6.5 ± 0.6, 6.6 ± 0.6, 18.2 ± 0.6

---

C[C@@H]1C[C@H](C)O[C@@]1(C)Cl < C/C(Cl)=C(/C)CC(C)O < C=CC[C@@H](C)[C@@](C)(O)Cl
0.0, 14.6 ± 0.7, 15.8 ± 0.6

---

C[C@@H]1N=C1B/N=C(/N)[C@H](C)F < C[C@@H]1N=C1BN1[C@@H](N)[C@]1(C)F < C[C@@H]1N=C1[BH2-]N1C(=[NH2+])[C@]1(C)F
0.0, 21.4 ± 0.8, 35.6 ± 0.8

---

CC1=C[C@@H]2C[C@]12C < CC1(C)C2=CC21C < C[C@@]12CC13C[C@]32C
0.0, 26.6 ± 0.3, 27.2 ± 0.3

---

BOC(C)C=O < BOCCC=O < [BH3-][O+]1CC1C=O
0.0, 1.1 ± 0.4, 64.8 ± 0.4

---

CC1OC(=S)SN1C < CN1CCOC(=S)S1 < C=COC(=S)SNC
0.0, 11.3 ± 0.6, 18.5 ± 0.6

---

C1=C[C@@H]2OC[C@@H]2CC=N1 < C1=NCC2=CC(C1)CO2 < C1=NCCC2C=C1OC2 < OC[C@@H]1C=C2C=N[C@@H]2C1 < OCC12CC=NC=C1C2 < OCC1C=C=CN=CC1 < OCC1C#CC=NCC1
0.0, 7.3 ± 0.6, 13.2 ± 0.6, 16.9 ± 0.6, 17.1 ± 0.6, 20.3 ± 0.6, 28.4 ± 0.6

---

CO[C@@H]1CCC[C@H](C)N1 < CO[C@@H]1N[C@H](C)C[C@@H]1C < COCN1CCCC1C < C=CCC(C)NCOC < COCNC(C)C1CC1
0.0, 2.2 ± 0.6, 11.1 ± 0.6, 26.0 ± 0.6, 28.6 ± 0.6

---

C=NC(=C)C(C)N < C=C/C(CN)=N\C < C=N/C(=C/C)CN < CC1CN=C1CN < C=C[C-](C[NH3+])N=C
0.0, 1.1 ± 0.5, 2.1 ± 0.5, 2.2 ± 0.5, 50.6 ± 0.5

---

CC1NC=C2SCC(=O)C=C21 < CC1NC=C2SCC(O)=C=C21 < C=CC1=C=C(O)CSC1C=N < C=C(O)C#CC(C)NC=C=S
0.0, 45.1 ± 0.8, 61.4 ± 0.8, 74.2 ± 0.8